Computed reactions, easiest found (gas phase, electronic energies; reactants and products apart; closed-shell steps only)

From C[BH-]1[O+](C)C(C)OC1(C)O

| product | barrier (kcal/mol) | reaction energy (kcal/mol) |
|---|---|---|
| C.C[BH-]1C(=O)OC(C)[O+]1C | 90 ± 1 | -1 ± 1 |

---

From S=C(Br)C1CCOCC1

| product | barrier (kcal/mol) | reaction energy (kcal/mol) |
|---|---|---|
| Br.S=C=C1CCOCC1 | 41 ± 1 | 23 ± 1 |
| SC(Br)=C1CCOCC1 | 62 ± 1 | 5 ± 1 |
| Br[C@]12OCC[C@H]1CCS2 | 63 ± 1 | -14 ± 1 |
| S[C@]1(Br)[C@H]2CCO[C@@H]1C2 | 78 ± 1 | 14 ± 1 |
| Br[C@]12CCOCC[C@@H]1S2 | 81 ± 2 | 21 ± 1 |
| C=CC(CCO)C(=S)Br | 82 ± 1 | 14 ± 1 |

---

From CN1C=NC1O.NPC(N)=O

| product | barrier (kcal/mol) | reaction energy (kcal/mol) |
|---|---|---|
| CN1C=N[C@H]1O[C@@](N)(O)PN | 30 ± 1 | 7 ± 1 |
| CN1[C@H](NPC(N)=O)N[C@@H]1O | 38 ± 1 | -22 ± 1 |

---

From C=C1SC(=S)C1C

| product | barrier (kcal/mol) | reaction energy (kcal/mol) |
|---|---|---|
| C=C=CC.S=C=S | 63 ± 1 | 17 ± 1 |
| CC(=S)C(C)=C=S | 84 ± 1 | 3 ± 1 |

---

From C=C(C)C1NCO1

| product | barrier (kcal/mol) | reaction energy (kcal/mol) |
|---|---|---|
| C=C(C)C=N.C=O | 37 ± 1 | -1 ± 1 |
| C=C(C)C=O.C=N | 42 ± 1 | -3 ± 1 |

---

From CC(=C=S)[C@H](C)[C@H](C)Cl

| product | barrier (kcal/mol) | reaction energy (kcal/mol) |
|---|---|---|
| C[C@H]1[C@@](C)(C=S)[C@@]1(C)Cl | 47 ± 2 | 6 ± 1 |
| C[C@H](Cl)[C@H]1C[C@@]1(C)C=S | 53 ± 2 | 3 ± 1 |
| CC1=C(S)C[C@H](Cl)[C@H]1C | 53 ± 1 | -20 ± 1 |
| C/C=C(/C)C(C)=C=S.Cl | 54 ± 1 | 16 ± 1 |
| C/C=C(/C)Cl.CC#CS | 58 ± 1 | 35 ± 1 |
| CC(=C=S)C(C)CCCl | 74 ± 1 | 1 ± 1 |

---

From CCC/C(C)=C/CS

| product | barrier (kcal/mol) | reaction energy (kcal/mol) |
|---|---|---|
| C=CC(=C)CCC.S | 53 ± 1 | 19 ± 1 |
| CCC[C@H](C)[C@H]1CS1 | 57 ± 1 | -2 ± 1 |
| C=C/C(C)=C\CC.S | 64 ± 1 | 18 ± 1 |
| C=C/C(C)=C/CC.S | 66 ± 1 | 17 ± 1 |

---

From C=NC1=CCC=N1

| product | barrier (kcal/mol) | reaction energy (kcal/mol) |
|---|---|---|
| C=NC1=NCC=C1 | 28 ± 1 | -2 ± 1 |
| C=NC1=NC=CC1 | 30 ± 1 | 0 ± 1 |
| C1=NC2=NCC2C1 | 46 ± 1 | 23 ± 1 |